Partners for CC1=CCC1: lowest computed barriers found (gas phase, electronic energies; relative to separate molecules)

barrier and reaction energy in kcal/mol
methylborane → CB[C@@H]1CC[C@H]1C   -7.0 ± 0.5   -34.8 ± 0.5
hydroxyborane → C[C@@H]1CC[C@H]1BO   11.8 ± 0.5   -33.8 ± 0.5
diazomethane → C[C@@]12CC[C@@H]1N=NC2   17.4 ± 0.6   -40.9 ± 0.6
furan → C[C@@]12CC[C@@H]1[C@H]1C=C[C@@H]2O1   23.7 ± 0.4   -18.1 ± 0.4
vinyl alcohol → CC1(CC=O)CCC1   27.8 ± 0.3   -33.9 ± 0.3
pyrrole → C[C@@]12CC[C@@H]1[C@H]1C=C[C@@H]2N1   28.1 ± 0.7   -9.7 ± 0.7
pyridine → C[C@@]12CC[C@@H]1[C@H]1C=C[C@@H]2C=N1   29.6 ± 0.8   -9.4 ± 0.8
hydrogen cyanide → C=C1CCC1C=N   33.9 ± 0.5   -9.6 ± 0.5
methylenetrimethylphosphorane → CC1=CCC1P(C)(C)(C)C   36.4 ± 0.7   +1.7 ± 0.7
N,N-dimethylvinylamine → CN(C)CCC1(C)C=CC1   37.5 ± 0.7   -16.8 ± 0.7
methyl vinyl ether → CO[C@@H](C)[C@@]1(C)C=CC1   42.2 ± 0.4   -20.9 ± 0.4
silane → C[C@@H]1CC[C@H]1[SiH3]   47.5 ± 0.5   -31.1 ± 0.4